Computed reactions, easiest found (gas phase, no zero-point energy; relative to separate molecules; products apart, ions in contact; closed-shell steps only; from a machine-learned potential)

CC/C(=C\C=O)C(C)=O

| product | barrier (kcal/mol) | reaction energy (kcal/mol) | kind |
|---|---|---|---|
| C/C=C(\C=C/O)C(C)=O | 34.4 ± 0.4 | 1.2 ± 0.4 | [1,5] hydrogen shift |
| CCC(=C=CO)C(C)=O | 70.5 ± 0.4 | 21.5 ± 0.4 | [1,3] hydrogen shift |
| CC/C(C=C=O)=C(\C)O | 73.7 ± 0.4 | 10.5 ± 0.4 | [1,5] hydrogen shift |
| C=C(/C=C\OC)C(C)=O | 75.7 ± 0.4 | 21.7 ± 0.4 | [1,5] shift of a group |
| C.C=C(C=C=O)C(C)=O | 85.6 ± 0.4 | 15.4 ± 0.4 | loss of methane |

---

COC(C=O)C(C)C

| product | barrier (kcal/mol) | reaction energy (kcal/mol) | kind |
|---|---|---|---|
| C=O.CC(C)/C=C/O | 58.5 ± 0.3 | 18.0 ± 0.3 | loss of formaldehyde |
| C=CC.CO/C=C\O | 61.0 ± 0.3 | 31.7 ± 0.3 | loss of propene |
| CO/C(=C/O)C(C)C | 73.3 ± 0.3 | 9.4 ± 0.3 | [1,3] hydrogen shift |
| CC(C)C=C=O.CO | 81.2 ± 0.3 | 15.2 ± 0.3 | loss of methanol |
| C.CC(C)C(=O)C=O | 88.0 ± 2.0 | -2.4 ± 0.3 | loss of methane |

---

CC1=C[C@@H](N)[C@@H](Br)S1

| product | barrier (kcal/mol) | reaction energy (kcal/mol) | kind |
|---|---|---|---|
| CC1=CC(=[NH2+])CS1.[Br-] | 39.1 ± 0.7 | -7.9 ± 0.6 | loss of bromide |
| CC1=[S+]C=C(N)C1.[Br-] | 54.0 ± 0.7 | 22.6 ± 0.6 | loss of bromide |
| C/C([S-])=C/[C@H]1[NH2+][C@H]1Br | 72.2 ± 0.6 | 68.0 ± 0.6 | [1,5] shift of a group |
| C/C(=C/C=N)SCBr | 98.3 ± 0.6 | 15.5 ± 0.6 |  |

---

CC1=C=COCC1

| product | barrier (kcal/mol) | reaction energy (kcal/mol) | kind |
|---|---|---|---|
| C#CC(=C)C.C=O | 37.7 ± 0.3 | 6.6 ± 0.3 | retro-[4+2] cycloaddition |
| C=C.CC#CC=O | 38.4 ± 0.3 | 4.0 ± 0.3 | retro-[4+2] cycloaddition |
| C#CC(C)CC=O | 49.7 ± 0.3 | -21.5 ± 0.3 |  |

---

C[C@@H](O)C(=N)[C@@H]1NO1

| product | barrier (kcal/mol) | reaction energy (kcal/mol) | kind |
|---|---|---|---|
| CC(O)C(=N)/C=[NH+]/[O-] | 40.1 ± 2.1 | -10.0 ± 0.6 | ring opening |
| CC(O)C(=N)NC=O | 42.2 ± 2.1 | -68.7 ± 0.6 |  |

---

C=C1NN1CC.CC(F)(F)CN

| product | barrier (kcal/mol) | reaction energy (kcal/mol) | kind |
|---|---|---|---|
| CCN1NC1(C)NCC(C)(F)F | 49.3 ± 0.8 | -29.6 ± 0.8 | addition |